Easiest reactions found, calculated (electronic energies, gas phase; products apart; closed-shell steps only; from a machine-learned potential)

# C/N=C(/F)C(C)N

| product | barrier (eV) | reaction energy (eV) |
|---|---|---|
| C=N/C(F)=C\C.N | 2.86 ± 0.02 | 0.66 ± 0.02 |

---

# CC1(CBr)C=C(N)O1

| product | barrier (eV) | reaction energy (eV) |
|---|---|---|
| C/C(=C/C(N)=O)CBr | 0.87 ± 0.03 | -1.49 ± 0.02 |
| C#CN.CC(=O)CBr | 2.38 ± 0.03 | 1.13 ± 0.03 |

---

# CCC[N+]1(CC)[BH2-]C1(C)O

| product | barrier (eV) | reaction energy (eV) |
|---|---|---|
| CCCN(BC(C)O)CC | 1.28 ± 0.03 | -1.16 ± 0.03 |
| C=C1[BH2-][N+]1(CC)CCC.O | 3.64 ± 0.03 | 0.98 ± 0.03 |
| C=CC.CC[NH+]1[BH2-]C1(C)O | 4.04 ± 0.03 | 0.79 ± 0.03 |

---

# C#C/C(=C\N)CC

| product | barrier (eV) | reaction energy (eV) |
|---|---|---|
| C=C=C(C=N)CC | 1.91 ± 0.02 | -0.02 ± 0.02 |
| C#CC1(CN)CC1 | 3.64 ± 0.09 | 0.68 ± 0.02 |